Calculated relative energies of isomers, kcal/mol (electronic energies, gas phase; best shapes found; from a machine-learned potential, ±0.6 kcal/mol)

O=CC1COC(=S)C1 < O/C=C1\COC(=S)C1 < O=CC(C=O)CC=S < O=CC(C=C=S)CO < C=C(S)OCC=C=O < C=C1OCC=COS1
0.0, 8.5, 14.4, 26.3, 31.8, 40.0

C=CN1CNCC=C1C < C=CC(C)N(C=C)C=N < C=C/N=C(\C)CCN=C < C=CN/C(C)=C\CN=C < C=C=CCNC/N=C\C
0.0, 7.4, 12.0, 12.8, 32.8